Loss of isocyanic acid, calculated barrier and reaction energy (gas phase, no zero-point energy; products apart; closed-shell steps only; machine-learned potential, ±0.7 kcal/mol)

(barrier, reaction energy; kcal/mol)
- NC(=O)NC(=S)Nc1ccco1 → N=C=O.NC(=S)Nc1ccco1: 59.0, 21.6
- NC(=O)NC(N)=S → N=C=O.NC(N)=S: 59.3, 23.2
- NC(=O)NC(=S)Nc1ccco1 → N=C(S)Nc1ccco1.N=C=O: 44.3, 35.4
- NC(=O)NC(=S)NCl → N=C(S)NCl.N=C=O: 48.6, 26.0
- C=NC(Cl)(C(N)=O)/C(C)=C/N → C/N=C(Cl)/C(C)=C/N.N=C=O: 58.3, 6.0
- CCNC(=S)NC(N)=O → CCNC(N)=S.N=C=O: 58.3, 24.1
- CC#CNC(=S)NC(N)=O → CC#CNC(N)=S.N=C=O: 61.1, 18.2
- NC(=O)NC(N)=S → N=C(N)S.N=C=O: 43.0, 36.1
- NC(=O)NC(=S)NCc1ccccc1 → N=C(S)NCc1ccccc1.N=C=O: 45.1, 36.5
- CC(F)COC#N → C=C(C)F.N=C=O: 40.3, -11.2